Easiest reactions found, calculated (electronic energies, gas phase; relative to separate molecules; products apart, ions in contact; machine-learned potential)

C/C(F)=N/SC(C)Cl
1. C=CS/N=C(/C)F.Cl; Ea = 47.3 ± 0.6 kcal/mol, ΔE = 18.6 ± 0.6 kcal/mol
2. C=C=NSC(C)Cl.F; Ea = 62.6 ± 0.6 kcal/mol, ΔE = 31.9 ± 0.6 kcal/mol
3. C=CCl.CC(F)N=S; Ea = 69.1 ± 0.6 kcal/mol, ΔE = 51.3 ± 2.1 kcal/mol
4. C=C(F)NSC(C)Cl; Ea = 72.0 ± 0.6 kcal/mol, ΔE = 12.0 ± 0.6 kcal/mol

C/N=C(/Cl)C#N.CC[Si](C)(C)S
1. C/[NH+]=C(/Cl)C#N.CC[Si](C)(C)[S-]; Ea = 29.0 ± 0.8 kcal/mol, ΔE = 27.7 ± 0.8 kcal/mol
2. CC[Si](C)(C)SC(=N)/C(Cl)=N\C; Ea = 49.0 ± 0.8 kcal/mol, ΔE = -10.5 ± 0.8 kcal/mol
3. CC[Si](C)(C)S/N=C/C(Cl)=N\C; Ea = 60.7 ± 2.2 kcal/mol, ΔE = 1.8 ± 0.8 kcal/mol
4. CC[Si](C)(S)CC(=N)/C(Cl)=N\C; Ea = 89.6 ± 0.9 kcal/mol, ΔE = -11.6 ± 0.8 kcal/mol

CCC/C=C/N.NC(C=O)C=S
1. CCC[C@@H](C=N)[C@@H](O)[C@H](N)C=S; Ea = 11.8 ± 0.8 kcal/mol, ΔE = -17.4 ± 0.8 kcal/mol

C/C(N)=C(\O)C(N)NO
1. C/C(N)=C(\O)C(N)[NH2+][O-]; Ea = 33.0 ± 0.6 kcal/mol, ΔE = 14.2 ± 0.6 kcal/mol
2. C/C(N)=C(O)/C=N/O.N; Ea = 54.9 ± 0.6 kcal/mol, ΔE = 2.1 ± 0.6 kcal/mol
3. C/C(N)=C(O)/C=N\O.N; Ea = 57.7 ± 0.6 kcal/mol, ΔE = 4.1 ± 0.6 kcal/mol
4. C/C(N)=C(\O)C(=N)N.O; Ea = 62.9 ± 0.7 kcal/mol, ΔE = -39.9 ± 0.6 kcal/mol